Isomers, calculated energies in kcal/mol (gas phase, electronic energies; best shapes found; machine-learned potential, ±0.7 kcal/mol)

CCC1CN(C#N)N=C1Br  0.0
CC/C(C)=C(Br)/N=N/C#N  16.6
CCC1CC2=NN2N=C1Br  50.7
CCC1=C(Br)[N-][NH+](C#N)C1  54.2

---

CC(=O)NCC(C)CO  0.0
C[C@@]1(O)C[C@@H](CN)CO1  10.3
CC(=O)CC(CN)CO  14.1
C=C(O)CC(CN)CO  25.5